Calculated reaction energies (electronic energies, gas phase; products apart; from a machine-learned potential, ±0.7 kcal/mol)

From CC1(C)NOC1(N)C=C=S

| product | reaction energy (kcal/mol) |
|---|---|
| CC1(C)C(N)=CC(=S)[NH+]1[O-] | -12.8 |
| CC(C)=N.NC(=O)C=C=S | -47.6 |